[R]C=O with aniline (addition): calculated barriers against R (gas phase, electronic energies; relative to separate molecules; lowest routes found; ±0.8 kcal/mol)

R = cyano: N#CC=O.Nc1ccccc1 → N#C[C@H](O)[C@@H]1C=CC=CC1=N

R,barrier / kcal/mol,reaction energy / kcal/mol
H,24.8,+4.7
methoxycarbonyl,30.3,+4.4
cyano,30.4,+2.4
trifluoromethoxy,31.2,+15.2
carboxymethyl,35.1,+6.7
hydroxy,38.7,+23.4